Substituent effects on [R]C1=CCC1 with nitric acid ([3+2] cycloaddition), computed (electronic energies, gas phase; relative to separate molecules; lowest routes found; from a machine-learned potential, ±3 kJ/mol)

R = silyl: O=[N+]([O-])O.[SiH3]C1=CCC1 → ON1O[C@H]2CC[C@@]2([SiH3])O1

R,barrier / kJ/mol,reaction energy / kJ/mol
silyl,106,-50
formyl,107,-54
dihydroxyboryl,104,-75
2-hydroxyethyl,124,-69
H,108,-65